Calculated start, saddle point and product (gas phase, no zero-point energy; ±0.6 kcal/mol)

CCC(CF)O/N=C/O → CCC(CF)ONC=O ([1,3] hydrogen shift)

19
reactant, positions in Å
C -0.25 1.96 -1.53
C 0.79 0.88 -1.27
C 0.23 -0.31 -0.53
C 1.22 -1.46 -0.44
F 1.46 -1.96 -1.71
O -0.08 0.12 0.79
N -0.95 -0.81 1.39
C -1.14 -0.51 2.61
O -1.95 -1.25 3.38
H 0.19 2.82 -2.03
H -1.05 1.58 -2.16
H -0.69 2.31 -0.60
H 1.62 1.29 -0.67
H 1.22 0.52 -2.20
H -0.69 -0.67 -1.01
H 0.82 -2.26 0.18
H 2.17 -1.11 -0.03
H -0.69 0.33 3.11
H -2.31 -1.96 2.83

19
transition state, 41.9 kcal/mol above the reactant
C -0.50 1.85 -1.65
C 0.62 0.87 -1.33
C 0.17 -0.27 -0.45
C 1.26 -1.31 -0.25
F 1.49 -1.96 -1.45
O -0.17 0.30 0.82
N -0.92 -0.60 1.56
C -0.79 -0.75 2.85
O -1.79 -1.45 3.24
H -0.14 2.66 -2.29
H -1.31 1.35 -2.17
H -0.90 2.29 -0.74
H 1.45 1.38 -0.83
H 1.03 0.44 -2.25
H -0.71 -0.75 -0.87
H 0.95 -2.06 0.48
H 2.19 -0.84 0.07
H -0.01 -0.36 3.49
H -1.99 -1.27 1.89

19
product, -2.8 kcal/mol relative to the reactant
C -0.54 1.76 -1.71
C 0.60 0.87 -1.26
C 0.13 -0.30 -0.41
C 1.25 -1.27 -0.08
F 1.67 -1.88 -1.25
O -0.36 0.27 0.81
N -1.15 -0.67 1.50
C -0.73 -0.93 2.79
O -1.45 -1.39 3.64
H -0.17 2.59 -2.32
H -1.26 1.20 -2.31
H -1.07 2.18 -0.86
H 1.33 1.44 -0.67
H 1.13 0.46 -2.12
H -0.68 -0.83 -0.91
H 0.90 -2.04 0.60
H 2.10 -0.74 0.36
H 0.34 -0.73 2.92
H -2.13 -0.47 1.40

Changing bonds at start, saddle and product (Å; atoms numbered as listed): O9-H19 0.96, 1.37, 2.51; N7-H19 2.29, 1.31, 1.01